Substitution at carbon, calculated barrier and reaction energy (gas phase, electronic energies; relative to the pair in contact; products in contact; closed-shell steps only)

(barrier, reaction energy; kJ/mol)
[C-]#N.[N-]=[N+]=COc1ccccc1>>N#CC=[N+]=[N-].[O-]c1ccccc1  142 ± 4  -121 ± 4
[N-]=[N+]=Cc1ccncc1.[N-]=[N+]=[N-]>>N#N.[N-]=N/N=C/c1ccncc1  151 ± 4  -108 ± 4
COC(=O)C=[N+]=[N-].[Br-]>>CBr.[N-]=[N+]=CC(=O)[O-]  280 ± 2  61 ± 3
C=[N+]=[N-].[C-]#N>>N#N.[C-]#[N+][CH2-]  134 ± 1  -49 ± 2
C=[N+]=[N-].[CH2-]C#N>>C=[C-]N=C.N#N  132 ± 2  -74 ± 2
COc1ccc(C=[N+]=[N-])cc1.[N-]=[N+]=[N-]>>COc1ccc(/C=N/N=[N-])cc1.N#N  164 ± 4  -61 ± 4
C=[N+]=[N-].O=N[O-]>>N#N.[CH2-]ON=O  129 ± 2  -27 ± 2
[N-]=[N+]=CC(N)=O.[N-]=[N+]=[N-]>>N#N.[N-]=N/N=C/C(N)=O  165 ± 3  -60 ± 3
[C-]#N.[N-]=[N+]=COc1ccccc1>>N#C[CH-]Oc1ccccc1.N#N  93 ± 4  -208 ± 4
C=[N+]=[N-].C=[O+]C>>C=O.C=[N+]=NC  47 ± 2  -54 ± 2
C=[N+]=[N-].C[S-]>>N#N.[CH2-]SC  93 ± 2  -84 ± 2
C=[N+]=[N-].[C-]#N>>N#N.[CH2-]C#N  115 ± 1  -186 ± 2